Lowest calculated barriers found (electronic energies, gas phase; relative to separate molecules; products apart, ions in contact; closed-shell steps only)

Reactions of O=C1NCCO1

| product | reaction energy (kJ/mol) | barrier (kJ/mol) | kind |
|---|---|---|---|
| OC1=NCCO1 | 64 ± 2 | 239 ± 2 | [1,3] hydrogen shift |
| O=C=NCCO | 61 ± 2 | 339 ± 2 |  |
| CC=N.O=C=O | 5 ± 2 | 344 ± 2 | loss of carbon dioxide |
| O=CCNC=O | 54 ± 2 | 379 ± 2 |  |
| C1CO1.N=C=O | 191 ± 2 | 421 ± 2 | loss of isocyanic acid |

Reactions of C1=C2CCSC12.O=C1CP1[SiH3]

| product | reaction energy (kJ/mol) | barrier (kJ/mol) | kind |
|---|---|---|---|
| O[C@@]1([C@@H]2C3=CCS[C@H]32)CP1[SiH3] | -106 ± 3 | 194 ± 3 | addition |

Reactions of CCN1C=N1.NSCC=O

| product | reaction energy (kJ/mol) | barrier (kJ/mol) | kind |
|---|---|---|---|
| CCN1NC1O/C=C/SN | -98 ± 3 | 97 ± 3 | addition |
| CC/N=C\[NH-].N=[S+]CC=O | -25 ± 9 | 98 ± 9 |  |

Reactions of C[C@@]12S[C@@H]1OCC2=S

| product | reaction energy (kJ/mol) | barrier (kJ/mol) | kind |
|---|---|---|---|
| CC1=C(S)OCC1=S | -46 ± 2 | 171 ± 9 |  |
| CC1=C([S-])COC=[S+]1 | 95 ± 2 | 174 ± 9 | ring opening |
| CC1(S)C=[O+]C=C1[S-] | 127 ± 9 | 197 ± 2 |  |
| C=C1C(=S)COC1S | 23 ± 2 | 234 ± 9 |  |
| CC1OCC(=S)C1=S | 19 ± 2 | 237 ± 2 |  |
| CC1(C=S)OCC1=S | 103 ± 2 | 276 ± 3 |  |
| C[C@@]12S[C@@H]1OC=C2S | 5 ± 2 | 277 ± 2 | [1,3] hydrogen shift |
| CC1=CSOCC1=S | 25 ± 2 | 305 ± 9 |  |

Reactions of C#C/C=C(\N)C(N)CF

| product | reaction energy (kJ/mol) | barrier (kJ/mol) | kind |
|---|---|---|---|
| C=C=CC(=N)C(N)CF | 9 ± 3 | 189 ± 3 | [1,5] hydrogen shift |
| C=C=C/C(N)=C(\N)CF | 7 ± 3 | 326 ± 3 | [1,5] hydrogen shift |
| C=C=C[C@@]1(N)[C@@H](N)[C@@H]1F | 83 ± 3 | 351 ± 3 |  |

Reactions of C/C=C1/CCCC(C)S1

| product | reaction energy (kJ/mol) | barrier (kJ/mol) | kind |
|---|---|---|---|
| C=CCCCC(=S)CC | 89 ± 3 | 226 ± 3 |  |
| C/C=C/CCC(=S)CC | 76 ± 3 | 250 ± 3 |  |
| C/C=C\CCC(=S)CC | 83 ± 3 | 267 ± 3 |  |
| C[C@@H]1CCC[C@]12S[C@@H]2C | 14 ± 3 | 299 ± 9 |  |
| C=CCCC/C(S)=C/C | 98 ± 3 | 304 ± 3 |  |
| C/C=C\CC/C(S)=C/C | 92 ± 3 | 314 ± 9 |  |
| C=CC(=S)CCCCC | 80 ± 3 | 319 ± 3 |  |

Reactions of CC(CN)/C(CN)=N/S

| product | reaction energy (kJ/mol) | barrier (kJ/mol) | kind |
|---|---|---|---|
| C/C=C(\CN)NS.C=N | 119 ± 3 | 205 ± 3 |  |
| CC(CN)/C(CN)=[NH+]/[S-] | 0 ± 3 | 207 ± 3 | [1,2] hydrogen shift |
| C[C@@H]1CN[C@@]1(CN)NS | 61 ± 3 | 274 ± 3 |  |
| C/C(CN)=C(/CN)NS | 39 ± 3 | 275 ± 3 | [1,3] hydrogen shift |
| C=C(C)/C(CN)=N/S.N | 47 ± 3 | 280 ± 3 | loss of ammonia |
| C/C(CN)=C(\CN)NS | 31 ± 3 | 297 ± 3 | [1,3] hydrogen shift |

Reactions of C[C@@H]1O[C@H](N)[C@@H](O)[C@]1(C)N

| product | reaction energy (kJ/mol) | barrier (kJ/mol) | kind |
|---|---|---|---|
| C[C@H](O)[C@@](C)(N)[C@H](O)C=N | 32 ± 3 | 239 ± 3 |  |
| C[C@H](O[C@H](N)C=O)[C@@H](C)N | 57 ± 3 | 372 ± 3 |  |
| C[C@H](OCN)[C@@](C)(N)C=O | 48 ± 3 | 389 ± 3 |  |

Reactions of COC/C=[O+]/COC

| product | reaction energy (kJ/mol) | barrier (kJ/mol) | kind |
|---|---|---|---|
| C=C[OH+]COC.C=O | 14 ± 1 | 267 ± 1 | loss of formaldehyde |

Reactions of C[C@@H](S)[C@@](C)(Cl)N=O

| product | reaction energy (kJ/mol) | barrier (kJ/mol) | kind |
|---|---|---|---|
| C/C(Cl)=N\O.CC=S | 34 ± 2 | 162 ± 2 |  |
| CC(=[SH+])C(C)(Cl)N[O-] | 113 ± 2 | 177 ± 2 | [1,3] hydrogen shift |
| C[C@H](Cl)[C@](C)(S)N=O | -4 ± 2 | 198 ± 3 |  |
| C[C@H]1SN(O)[C@]1(C)Cl | 7 ± 2 | 205 ± 9 |  |
| C=C(N=O)C(C)S.Cl | 71 ± 2 | 259 ± 2 | loss of hydrogen chloride |

Reactions of C/N=C(/NC)OC

| product | reaction energy (kJ/mol) | barrier (kJ/mol) | kind |
|---|---|---|---|
| CN=C=NC.CO | 89 ± 2 | 226 ± 2 | loss of methanol |
| C.C=NC(=O)NC | -49 ± 2 | 277 ± 2 | loss of methane |
| COC(=N)N(C)C | -25 ± 2 | 315 ± 2 | [1,3] shift of a group |

Reactions of ClC1CC#[N+][N-]1.NCOC[SiH3]

| product | reaction energy (kJ/mol) | barrier (kJ/mol) | kind |
|---|---|---|---|
| [SiH3]COC[NH2+]C1=N[N-]C(Cl)C1 | -195 ± 9 | -15 ± 9 | addition |